Computed activation energies (gas phase, electronic energies; relative to separate molecules; closed-shell steps only)

reaction, barrier (kJ/mol)
C1PC2CN12.ON/C=C/F>>CN1CC1PN(O)/C=C/F,206 ± 9
C=C1CC(N(C)CC)BS1>>C=C1CC([N+](=C)CC)[BH2-]S1,165 ± 3
C=C1CC(N(C)CC)BS1>>C=C1S[BH2-]C1/C=[N+](/C)CC,208 ± 3
C=C1CC(N(C)CC)BS1>>C=C1C=CBS1.CCNC,234 ± 3
C=C1CC(N(C)CC)BS1>>C=C=CC(BS)N(C)CC,372 ± 3
C=C1CC(N(C)CC)BS1>>CCN1CC[C@@H]2C[C@@H]1BS2,501 ± 3
C/C(N)=C/C(=O)C(C)N>>CC(=N)/C=C(\O)C(C)N,39 ± 3
C/C(N)=C(\N)F.ClC1C=CCN1>>CC(=N)[C@@](N)(F)[C@H]1CCN[C@H]1Cl,150 ± 4
CS/C(C)=C(\N)OCN>>C=N.CSC(C)C(N)=O,125 ± 3
CS/C(C)=C(\N)OCN>>C.CC(=S)C(=N)OCN,256 ± 3
C[C@@H](C#N)[C@H]1NC1=O>>CC(C#N)C=N.[C-]#[O+],131 ± 2
C[C@@H](C#N)[C@H]1NC1=O>>C/C(C#N)=C/C(N)=O,218 ± 2
C[C@@H](C#N)[C@H]1NC1=O>>C[C@@H](C#N)[C@H]1N=C1O,296 ± 2
CC1=NC(C=S)C1=O>>CC(=C=O)/N=C\C=S,90 ± 2
CC1=NC(C=S)C1=O>>C=C1N2[C@@H](C=S)[C@@]12O,299 ± 2
CC1=NC(C=S)C1=O>>C=C1NC(C=S)C1=O,324 ± 2
CC(S)SCC(=O)C#N>>C[C@@H]1SC[C@](O)(C#N)S1,173 ± 3
CC(S)SCC(=O)C#N>>CC=S.N#CC(=O)CS,195 ± 3
CC(S)SCC(=O)C#N>>CSC(C)SC(=O)C#N,309 ± 3